Loss of formaldehyde: 5 computed examples (gas phase, no zero-point energy; products apart, ions in contact; closed-shell steps only; ±0.6 kcal/mol)

barrier, reaction energy in kcal/mol
- COC(C)(P)C=O → C=O.COC(C)=P: 65.9, 20.2
- C#CC(C)(OC)ON=C → C=C=C(C)ON=C.C=O: 48.7, 15.4
- CCC(Cl)(CO)C(C)=O → C=O.CCC(Cl)C(C)=O: 101.9, 22.9
- COC/[O+]=C(\F)CCCO → C=O.C[OH+]CCCC(=O)F: 53.1, -3.0
- CN=C=C([SiH3])OCO → C/N=C/C(=O)[SiH3].C=O: 42.9, 0.3